Reactions found by calculation (electronic energies, gas phase; reactants and products apart; closed-shell steps only; machine-learned potential, ±2 kJ/mol)

CC[OH:3].COC[O:1][N+:2](=O)[O-] → CC[O:3][N+:2](=O)[O-].COC[OH:1] (exchange): broken O1–N2, O3–H4; formed O1–H4, N2–O3; activation energy 162 kJ/mol, reaction energy -16 kJ/mol


O=[N+:2]([O-])[O:1]CO.[SiH4:3] → O=[NH+:2][O-].OC[O:1][SiH3:3] (exchange): broken O1–N2, Si3–H4; formed O1–Si3, N2–H4; activation energy 202 kJ/mol, reaction energy -219 kJ/mol

[O-][N+:1](OCO)=[O:2].[SiH4:3] → [O-][NH+:1](OCO)[O:2][SiH3:3] (addition): broken Si3–H4; formed N1–H4, O2–Si3; activation energy 235 kJ/mol, reaction energy -88 kJ/mol